Isomers by computed energy, kcal/mol (electronic energies, gas phase; best shapes found; from a machine-learned potential)

isomer,energy
C[C@@H](F)[C@@H](C)CC(N)=O,0.0
C[C@H]1C[C@@](N)(F)O[C@@H]1C,5.5 ± 0.6
C[C@@H](O)[C@@H](C)CC(=N)F,17.4 ± 0.7

isomer,energy
N[C@]1(O)CCO[C@@H]1C=O,0.0
N[C@]12CCO[C@@]1(CO)O2,11.2 ± 0.6
N[C@]1(O)CCO[C@@]12CO2,12.7 ± 0.6

isomer,energy
C=C(C)C(Cl)CBr,0.0
C/C(=C\CBr)CCl,0.7 ± 0.5
C[C@]1(Cl)C[C@@H]1CBr,7.7 ± 0.5

isomer,energy
O=C(Br)C/C=C(/O)Br,0.0
O=C(Br)[C@@H]1C[C@@]1(O)Br,9.6 ± 0.6
OC1(Br)C=C(CBr)O1,27.8 ± 0.6
O[C@]1(Br)O[C@@]2(Br)C[C@H]21,35.0 ± 0.6

isomer,energy
CC1=CC(O)C=C1,0.0
CC1C=COC=C1,1.1 ± 0.3
CC1=CCOC=C1,1.7 ± 0.3
C=C(C)/C=C\C=O,6.0 ± 0.3
CC1=C[C@H]2O[C@H]2C1,11.0 ± 0.3
C[C@]12C=CO[C@H]1C2,14.4 ± 0.3

isomer,energy
CP(F)C1(C)CS1,0.0
CP1SCC1(C)F,12.8 ± 0.5
C=PC(C)(F)CS,35.8 ± 0.5